CC(C)(C)C1=CCC1 with 7 partners: lowest calculated barriers found (gas phase, electronic energies; relative to separate molecules; ±0.7 kcal/mol)

hydrogen bromide: CC(C)(C)C1(Br)CCC1, barrier 22.2 kcal/mol, ΔE -22.8 kcal/mol
boron trifluoride: CC(C)(C)[C@]1(F)CC[C@H]1B(F)F, barrier 25.7 kcal/mol, ΔE 10.5 kcal/mol
hydrogen chloride: CC(C)(C)C1(Cl)CCC1, barrier 27.9 kcal/mol, ΔE -21.3 kcal/mol
formic acid: CC(C)(C)C1(OC=O)CCC1, barrier 30.2 kcal/mol, ΔE -17.5 kcal/mol
hydrogen cyanide: CC(C)(C)C1(C=N)C=CC1, barrier 38.8 kcal/mol, ΔE -5.3 kcal/mol
hydrogen fluoride: CC(C)(C)C1(F)CCC1, barrier 40.2 kcal/mol, ΔE -19.2 kcal/mol
phosphine: CC(C)(C)C1(P)CCC1, barrier 43.8 kcal/mol, ΔE -23.4 kcal/mol